Calculated reactions (electronic energies, gas phase; relative to separate molecules; closed-shell steps only)

C#CCC[Si](C)(C)Cl.O=CO
1. C=C(CC[Si](C)(C)Cl)OC=O; barrier 30.3 ± 0.8 kcal/mol
2. C[Si](C)(Cl)CC/C=C/OC=O; barrier 36.9 ± 0.8 kcal/mol
3. C[Si](C)(Cl)CC=C=CC(O)O; barrier 37.3 ± 0.8 kcal/mol
4. C#CCCC=O.C[Si](C)(O)Cl; barrier 61.6 ± 0.8 kcal/mol
5. C#CCC[Si](C)(Cl)CC=O.O; barrier 79.2 ± 0.8 kcal/mol

C#CCC[Si](C)(C)Cl.C#N
1. C=NC=C=CC[Si](C)(C)Cl; barrier 43.0 ± 0.7 kcal/mol
2. C#CCC[Si](C)(Cl)/N=C\C; barrier 67.6 ± 0.7 kcal/mol
3. C[Si](C)(Cl)CCC#CC=N; barrier 84.6 ± 0.7 kcal/mol

BrC1=COPS1.N=C1C[C@H]2C[C@@H]12
1. Br[C@@]1(NC2=C[C@H]3C[C@@H]23)COPS1; barrier 53.0 ± 2.2 kcal/mol
2. N=C1C2CC2C[PH]12OC=C(Br)S2; barrier 58.5 ± 0.8 kcal/mol

CC(C)=C(O)CC(O)(F)F
1. C=C(O)C(C)C.O=C(F)F; barrier 34.8 ± 0.7 kcal/mol
2. CC(C)=C(O)CC(=O)F.F; barrier 44.5 ± 0.7 kcal/mol
3. CC(C)=C(O)/C=C(/O)F.F; barrier 60.6 ± 0.7 kcal/mol
4. CC(C)C(=O)CC(O)(F)F; barrier 64.7 ± 0.7 kcal/mol
5. CC(C)=C(O)C=C(F)F.O; barrier 86.5 ± 0.7 kcal/mol
6. CC(C)=C(C)O.O=C(F)F; barrier 88.6 ± 0.7 kcal/mol
7. CC(C)=C=O.CC(O)(F)F; barrier 96.5 ± 0.7 kcal/mol

C=C/C(=C\O)C(CO)OC
1. C/C=C(\C=O)C(CO)OC; barrier 26.8 ± 0.4 kcal/mol

C=C1ON=CNC1(C)OC
1. C=C1ON=CN=C1C.CO; barrier 51.2 ± 0.7 kcal/mol
2. C=C(OC)C(=C)O/N=C\N; barrier 68.8 ± 0.7 kcal/mol
3. CO[C@]1(C)N2C=NO[C@@]21C; barrier 75.1 ± 0.7 kcal/mol
4. C=C=C(C)OC.N=CN=O; barrier 83.7 ± 0.8 kcal/mol

BO.C[Si](C)(Cl)CCl
1. C[Si](C)(Cl)C(Cl)[BH2-][OH2+]; barrier 49.4 ± 0.6 kcal/mol
2. BO[Si](C)(Cl)CCl.C; barrier 50.4 ± 0.6 kcal/mol
3. C[Si](C)(C)Cl.OBCl; barrier 63.6 ± 0.6 kcal/mol

C[Si@H]1NCO[C@H]1P
1. C[SiH](C=P)NCO; barrier 47.3 ± 0.5 kcal/mol
2. C=N[Si@H](C)[C@@H](O)P; barrier 66.0 ± 0.5 kcal/mol